Ring closure (ring of 5), calculated (gas phase, electronic energies; closed-shell steps only)

reaction energy, barrier in kcal/mol
CC(C)CC(C)C(=O)N=[N+]=[N-] → CC(C)CC(C)c1nnno1: 13.1 ± 0.8, 18.1 ± 0.8
C#CCC(C)C(=O)N=[N+]=[N-] → C#CCC(C)c1nnno1: 13.1 ± 0.7, 18.3 ± 0.7
N=C([O-])Cc1ccc(C(F)(F)F)cc1 → O=C1CC2=C[CH-]C(C(F)(F)F)=CC2N1: 24.4 ± 1.0, 28.2 ± 1.0
C#CNC#CC=C → C=CC1=C=[NH+][C-]=C1: 21.4 ± 2.1, 61.3 ± 2.1
O=[N+]([O-])c1cnco1 → [O-][N+]1=C2C=NC(O2)O1: 72.5 ± 0.6, 77.7 ± 0.6
C=C(C)c1cnco1 → CC1=C2C=NC(C1)O2: 71.7 ± 0.6, 84.4 ± 0.6